Computed reactant, transition state and product (gas phase, no zero-point energy; ±3 kJ/mol)

N=C(N)Cc1ccncc1 → Cc1ccncc1.N=C=N

Reactant (Å):
C -0.42 1.38 -0.11
C -0.67 1.41 1.38
N -1.66 1.97 1.95
N 0.34 0.87 2.15
C 0.02 0.03 -0.61
C 1.37 -0.29 -0.77
C 1.72 -1.56 -1.20
N 0.84 -2.52 -1.49
C -0.45 -2.21 -1.35
C -0.90 -0.97 -0.91
H -1.34 1.68 -0.61
H 0.35 2.12 -0.34
H -2.28 2.38 1.26
H 0.82 0.08 1.77
H 0.10 0.79 3.13
H 2.14 0.44 -0.56
H 2.77 -1.83 -1.32
H -1.16 -2.99 -1.59
H -1.96 -0.78 -0.82

Transition state (Å), 393 kJ/mol above it:
C -0.15 1.32 -0.33
C -1.23 1.64 1.94
N -2.03 2.53 2.05
N -0.33 0.78 2.23
C 0.28 -0.00 -0.76
C 1.64 -0.39 -0.78
C 1.98 -1.69 -1.09
N 1.11 -2.67 -1.38
C -0.18 -2.30 -1.35
C -0.63 -1.03 -1.05
H -1.13 1.59 -0.72
H 0.58 2.11 -0.47
H -2.96 2.54 1.65
H 0.12 0.72 1.21
H -0.28 0.39 3.17
H 2.41 0.34 -0.57
H 3.03 -1.97 -1.12
H -0.89 -3.09 -1.59
H -1.70 -0.83 -1.06

Product (Å), at 83 kJ/mol:
C 0.06 1.21 -0.54
C -1.75 1.90 2.89
N -2.48 2.86 2.68
N -0.87 1.06 3.01
C 0.49 -0.17 -0.94
C 1.83 -0.53 -0.99
C 2.18 -1.83 -1.34
N 1.29 -2.78 -1.65
C 0.01 -2.43 -1.60
C -0.44 -1.16 -1.26
H -0.89 1.47 -0.99
H 0.80 1.95 -0.83
H -3.41 2.68 2.33
H -0.06 1.26 0.55
H -0.76 0.60 3.90
H 2.60 0.19 -0.77
H 3.22 -2.12 -1.39
H -0.71 -3.21 -1.85
H -1.50 -0.95 -1.25

Bond lengths, start to saddle to product (Å; atoms in order): C1–C2 1.52, 2.53, 3.94; N4–H14 1.01, 1.12, 2.60; C1–H14 2.60, 1.68, 1.09